Calculated relative energies of isomers, kcal/mol (electronic energies, gas phase; best shapes found; from a machine-learned potential)

| isomer | energy |
|---|---|
| C/C=N/C(C=O)=C1CCCC1 | 0.0 |
| C/C=N/C1=CO[C@@H]2CCC[C@H]12 | 0.5 ± 0.8 |
| C=C/N=C1\CO[C@@H]2CCC[C@H]12 | 5.4 ± 0.8 |
| C/C=N/[C@@H](C=O)[C@@H]1C=CCC1 | 6.8 ± 0.8 |

| isomer | energy |
|---|---|
| CC(Br)/C(F)=C/O | 0.0 |
| C=CC(F)(Br)CO | 4.8 ± 0.5 |
| OC/C(F)=C\CBr | 5.2 ± 0.5 |
| C=C(CO)C(F)Br | 6.3 ± 0.5 |
| OC[C@@]1(F)C[C@H]1Br | 14.3 ± 0.5 |
| OC[C@]1(Br)C[C@@H]1F | 15.2 ± 0.5 |

| isomer | energy |
|---|---|
| CC1S/C1=C/N=C1CC1 | 0.0 |
| CC=C=C(S)N=C1CC1 | 10.8 ± 0.6 |
| SC1CC1=C=NC1CC1 | 12.4 ± 0.6 |
| CC(S)C#CN=C1CC1 | 15.4 ± 0.6 |
| C=C1CC(C(C)S)=C=N1 | 19.7 ± 2.1 |

| isomer | energy |
|---|---|
| N#CO/C=C(/O)N=C=O | 0.0 |
| O=C1N=C2OC2C(=O)N1 | 5.2 ± 0.6 |
| O=C1N=C(O)C2OC2=N1 | 22.0 ± 0.6 |
| O=C1N=C2N=C(O)C1O2 | 48.1 ± 0.7 |